Isomers by computed energy, kJ/mol (gas phase, no zero-point energy; best shapes found; from a machine-learned potential, ±1.8 kJ/mol)

CC1=CC(=O)C=CC1([O-])O < CC1(O)C=C([O-])C=CC1=O < CC1=CC([O-])=CC(O)C1=O < CC1=CC([O-])(O)C=CC1=O
0, 4, 6, 10

---

CN(CO)CC(=O)F < CN1COC(O)(F)C1 < CN(/C=C(/O)F)CO
0, 3, 112